Calculated start, saddle point and product (gas phase, electronic energies; ±0.6 kcal/mol)

C/N=C(\O)OC/C=C\N → C/N=C(\O)OCCC=N

19
reactant, positions in Å
C 2.530 -1.740 1.315
N 2.152 -0.334 1.346
C 0.971 -0.071 1.011
O 0.089 -0.996 0.551
O 0.489 1.188 1.121
C -0.186 1.703 -0.047
C -1.621 1.300 -0.152
C -2.133 0.524 -1.125
N -1.445 -0.055 -2.174
H 2.370 -2.185 0.332
H 3.582 -1.820 1.568
H 1.952 -2.320 2.037
H -0.791 -0.594 0.520
H 0.384 1.428 -0.936
H -0.110 2.782 0.073
H -2.310 1.720 0.566
H -3.199 0.348 -1.149
H -1.906 -0.833 -2.611
H -0.463 -0.221 -2.034

19
transition state, 29.8 kcal/mol above the reactant
C 2.526 -1.729 1.293
N 2.222 -0.307 1.270
C 1.082 -0.018 0.804
O 0.168 -0.801 0.289
O 0.729 1.328 0.873
C -0.230 1.741 -0.067
C -1.581 1.002 0.064
C -2.113 0.394 -1.101
N -1.359 -0.349 -1.869
H 2.330 -2.215 0.335
H 3.577 -1.858 1.540
H 1.933 -2.252 2.048
H -1.031 -0.010 0.487
H 0.154 1.611 -1.084
H -0.376 2.802 0.118
H -2.317 1.501 0.679
H -3.166 0.443 -1.353
H -1.749 -0.867 -2.635
H -0.439 -0.596 -1.482

19
product, -6.9 kcal/mol relative to the reactant
C 3.136 -1.513 0.627
N 2.162 -0.563 1.140
C 1.102 -0.430 0.477
O 0.826 -1.026 -0.695
O 0.094 0.345 0.972
C -0.342 1.411 0.129
C -1.852 1.469 0.161
C -2.530 0.335 -0.538
N -1.883 -0.586 -1.133
H 3.139 -1.583 -0.462
H 4.125 -1.214 0.966
H 2.932 -2.506 1.030
H -2.197 1.493 1.198
H 0.014 1.267 -0.891
H 0.078 2.340 0.515
H -2.197 2.401 -0.295
H -3.621 0.345 -0.521
H -2.505 -1.264 -1.561
H -0.127 -0.900 -0.907

Bond lengths, start to saddle to product (Å; atoms in order): O4–H13 0.97, 1.45, 4.37; N9–H19 1.01, 1.03, 1.80; O4–H19 2.75, 1.88, 0.98; C7–H13 2.17, 1.23, 1.09